Computed reactions and their energies (electronic energies, gas phase; relative to separate molecules; products apart, ions in contact; closed-shell steps only; from a machine-learned potential, ±3 kJ/mol)

{"reactant": "C/C=C(\\CCS)C(C)(C)O", "reactions_kj_mol": [{"product": "C/C=C(\\C)C(C)(C)O.C=S", "reaction_energy": 111}, {"product": "C/C=C\\CCS.CC(C)=O", "reaction_energy": 44, "type": "loss of acetone"}]}
{"reactant": "CNC1(Br)OOCS1", "reactions_kj_mol": [{"product": "Br.C/N=C1/OOCS1", "reaction_energy": 33, "type": "loss of hydrogen bromide"}, {"product": "C/[NH+]=C1\\OOCS1.[Br-]", "reaction_energy": -11, "type": "dissociation"}, {"product": "CNC(=S)OOCBr", "reaction_energy": -34}, {"product": "C/N=C(\\Br)OOCS", "reaction_energy": 28}]}
{"reactant": "C=CSC#CC.CCNSCS", "reactions_kj_mol": [{"product": "C=C[S+]1[C-](C)C1SCSNCC", "reaction_energy": 94}]}